Lowest calculated barriers found (gas phase, electronic energies; products apart; closed-shell steps only)

reaction, reaction energy, barrier (kcal/mol)
C/N=C/[C@H](C)[C@H](C)NC -> CN[C@H]1[C@H](C)[C@H](C)N1C | +8.0 ± 0.6 | 62.2 ± 0.6
C/N=C/[C@H](C)[C@H](C)NC -> CN/C=C(/C)C(C)NC | +2.6 ± 0.6 | 74.1 ± 0.6
C/N=C/[C@H](C)[C@H](C)NC -> C/C=N\C.CC/C=N/C | +19.5 ± 0.6 | 99.7 ± 0.6
C/N=C/[C@H](C)[C@H](C)NC -> CC=C=NC.C[CH-][NH2+]C | +95.2 ± 0.6 | 105.0 ± 0.6
C/N=C/[C@H](C)[C@H](C)NC -> C/N=C/C(NC)C(C)C | +1.4 ± 0.6 | 124.0 ± 0.7
CCNCSN(C)C -> C=NCC.CN(C)S | +23.5 ± 0.6 | 44.4 ± 0.6
CCNCSN(C)C -> CCNC=S.CNC | -4.1 ± 0.6 | 58.1 ± 0.6
CCNCSN(C)C -> C.C=NCSN(C)C | +18.7 ± 0.6 | 92.0 ± 2.1
C[C@H]1CC=C[C@H]1C(=O)Br -> Br.CC1CC=CC1=C=O | +28.0 ± 0.7 | 39.1 ± 0.7
C[C@H]1CC=C[C@H]1C(=O)Br -> C[C@H]1CC=C[C@H]1Br.[C-]#[O+] | +8.6 ± 0.6 | 57.3 ± 0.6
C[C@H]1CC=C[C@H]1C(=O)Br -> C=CC/C=C\C=C(\O)Br | +35.0 ± 0.6 | 60.5 ± 0.6
C[C@H]1CC=C[C@H]1C(=O)Br -> C=CC/C=C\C=C(/O)Br | +34.8 ± 0.6 | 61.4 ± 0.6
C[C@H]1CC=C[C@H]1C(=O)Br -> CC1C=CC=C1.O=CBr | +27.9 ± 0.6 | 61.5 ± 0.6
C[C@H]1CC=C[C@H]1C(=O)Br -> C=CCC/C=C/C(=O)Br | +17.3 ± 0.6 | 84.2 ± 0.6
C[C@H]1CC=C[C@H]1C(=O)Br -> CC/C=C\C=C/C(=O)Br | +13.7 ± 0.6 | 90.7 ± 0.7